Computed reactions, easiest found (gas phase, no zero-point energy; products apart; machine-learned potential, ±3 kJ/mol)

{
  "reactant": "OC(O)Cc1ccc(Cl)cc1",
  "reactions_kj_mol": [
    {
      "product": "O.O=CCc1ccc(Cl)cc1",
      "barrier": 196,
      "reaction_energy": 52,
      "type": "loss of water"
    },
    {
      "product": "C=C1C=CC(Cl)=CC1.O=CO",
      "barrier": 237,
      "reaction_energy": 142,
      "type": "loss of formic acid"
    },
    {
      "product": "Cc1ccc(Cl)cc1.O=CO",
      "barrier": 335,
      "reaction_energy": 9,
      "type": "loss of formic acid"
    },
    {
      "product": "O[C@@H]1CC2=CC=C(Cl)C[C@@H]2O1",
      "barrier": 358,
      "reaction_energy": 104
    },
    {
      "product": "O[C@@H]1C[C@@H]2C=CC(Cl)=C[C@H]2O1",
      "barrier": 370,
      "reaction_energy": 134
    },
    {
      "product": "O[C@@H]1C[C@H]2C=CC(Cl)=C[C@@H]2O1",
      "barrier": 378,
      "reaction_energy": 137
    }
  ]
}